Computed reactions, easiest found (gas phase, electronic energies; reactants and products apart; closed-shell steps only; machine-learned potential)

Reactions of CC/C=N/C(N)O
- CC/C=N/C=O.N: ΔE 8.2 ± 0.5 kcal/mol   activation energy 38.5 ± 0.5 kcal/mol  (loss of ammonia)
- CC/C=N/C=N.O: ΔE 12.6 ± 0.5 kcal/mol   activation energy 50.5 ± 0.5 kcal/mol  (loss of water)
- CCC=N.N=CO: ΔE 12.0 ± 0.5 kcal/mol   activation energy 62.0 ± 0.5 kcal/mol
- C/C=C/NC(N)O: ΔE 2.8 ± 0.5 kcal/mol   activation energy 71.2 ± 0.5 kcal/mol  ([1,3] hydrogen shift)

---

Reactions of CS(=O)OC(=O)CC(=O)O
- C=S=O.O=C(O)CC(=O)O: ΔE 11.2 ± 0.7 kcal/mol   activation energy 35.6 ± 0.7 kcal/mol
- C=C(O)OS(C)=O.O=C=O: ΔE 14.3 ± 0.7 kcal/mol   activation energy 36.3 ± 0.7 kcal/mol  (loss of carbon dioxide)
- [CH2-][S+](O)OC(=O)CC(=O)O: ΔE 30.1 ± 0.7 kcal/mol   activation energy 57.6 ± 0.7 kcal/mol  ([1,3] hydrogen shift)
- CS(=O)O.O=C=CC(=O)O: ΔE 26.8 ± 0.7 kcal/mol   activation energy 63.7 ± 0.7 kcal/mol
- CS(=O)OC(=O)C=C(O)O: ΔE 9.0 ± 0.7 kcal/mol   activation energy 66.0 ± 0.7 kcal/mol  ([1,3] hydrogen shift)
- CS(=O)O/C(O)=C/C(=O)O: ΔE 10.4 ± 0.7 kcal/mol   activation energy 67.5 ± 0.7 kcal/mol  ([1,3] hydrogen shift)

---

Reactions of C/C(Cl)=N\N1CCOC1
- C=C(Cl)/N=N/CCOC: ΔE 19.4 ± 0.6 kcal/mol   activation energy 66.9 ± 0.7 kcal/mol
- C=C(Cl)/N=N/COCC: ΔE 18.0 ± 0.6 kcal/mol   activation energy 69.4 ± 0.6 kcal/mol

---

Reactions of C=C[C@@]1([C@H](C)Cl)CO1
- C=C[C@@H](C=O)[C@H](C)Cl: ΔE -18.7 ± 0.6 kcal/mol   activation energy 52.5 ± 2.1 kcal/mol
- C=C[C-]([O+]=C)C(C)Cl: ΔE 36.3 ± 0.6 kcal/mol   activation energy 54.8 ± 2.1 kcal/mol  (ring opening)
- C=CC1(C=C)CO1.Cl: ΔE 20.5 ± 0.6 kcal/mol   activation energy 60.5 ± 0.6 kcal/mol  (loss of hydrogen chloride)
- C=C/C(CO)=C(/C)Cl: ΔE -11.4 ± 0.6 kcal/mol   activation energy 61.9 ± 0.6 kcal/mol
- C/C=C(\C=O)C(C)Cl: ΔE -23.9 ± 0.6 kcal/mol   activation energy 64.3 ± 2.1 kcal/mol
- C=C=C(CO)C(C)Cl: ΔE 1.9 ± 0.6 kcal/mol   activation energy 72.1 ± 0.6 kcal/mol
- C/C=C1/CO1.C=CCl: ΔE 35.6 ± 0.6 kcal/mol   activation energy 74.0 ± 0.6 kcal/mol

---

Reactions of C/C=N/C(O)(P)C(=O)P(C)S
- CC=N.CP(S)C(=O)C(=O)P: ΔE 18.8 ± 0.8 kcal/mol   activation energy 44.4 ± 0.8 kcal/mol

---

Reactions of C[C@@H]1NOC[C@@H](N)N1C
- CNC(C)NOCC=N: ΔE 15.2 ± 0.6 kcal/mol   activation energy 56.7 ± 0.6 kcal/mol
- C/C=N/OCC(N)NC: ΔE 5.5 ± 0.6 kcal/mol   activation energy 63.4 ± 0.6 kcal/mol
- CN[C@@H]1OC[C@@H](N)N1C: ΔE -27.9 ± 0.6 kcal/mol   activation energy 82.0 ± 0.7 kcal/mol
- CONC(C)N(C)C=N: ΔE 6.5 ± 0.6 kcal/mol   activation energy 86.1 ± 0.6 kcal/mol
- C=C(N)N(C)C(C)NO: ΔE 5.0 ± 0.6 kcal/mol   activation energy 86.9 ± 0.6 kcal/mol

---

Reactions of CC(C)[C@@H](F)[C@H](C)F
- C=CC(F)C(C)C.F: ΔE 16.2 ± 0.6 kcal/mol   activation energy 62.5 ± 0.6 kcal/mol  (loss of hydrogen fluoride)
- C/C(F)=C/C(C)C.F: ΔE 14.6 ± 0.6 kcal/mol   activation energy 64.2 ± 0.6 kcal/mol  (loss of hydrogen fluoride)
- C/C=C(\F)C(C)C.F: ΔE 12.4 ± 0.6 kcal/mol   activation energy 65.1 ± 0.6 kcal/mol  (loss of hydrogen fluoride)
- C[C@H]1[C@H](F)C1(C)C.F: ΔE 23.9 ± 0.6 kcal/mol   activation energy 84.1 ± 0.6 kcal/mol  (loss of hydrogen fluoride)

---

Reactions of C=C(N)C#C/N=N/C=N
- N=CN1CC(N)=C=C=N1: ΔE 18.5 ± 0.7 kcal/mol   activation energy 47.1 ± 0.7 kcal/mol  (ring closure (ring of 6))

---

Reactions of N/C(O)=C/SP
- N.O=C=CSP: ΔE 20.3 ± 0.4 kcal/mol   activation energy 44.2 ± 0.4 kcal/mol  (loss of ammonia)
- NC(=O)C=S.P: ΔE 16.3 ± 0.4 kcal/mol   activation energy 46.4 ± 0.5 kcal/mol
- [NH-]/C([OH2+])=C/SP: ΔE 58.2 ± 0.4 kcal/mol   activation energy 66.0 ± 0.4 kcal/mol  ([1,3] hydrogen shift)

---

Reactions of C[C@@]1(CN)C[C@]12CO2
- C=C=C(C)CN.C=O: ΔE 5.5 ± 0.6 kcal/mol   activation energy 49.5 ± 2.1 kcal/mol  (loss of formaldehyde)
- C[C@@]1(CN)C[C@@H]1C=O: ΔE -33.4 ± 0.6 kcal/mol   activation energy 59.4 ± 2.1 kcal/mol
- CC1(CN)C=C1CO: ΔE 5.4 ± 0.6 kcal/mol   activation energy 75.6 ± 0.6 kcal/mol
- NC[C@]12C[C@@]1(CO)C2: ΔE -0.9 ± 0.6 kcal/mol   activation energy 77.7 ± 0.6 kcal/mol
- CC(C)(CN)C1=CO1: ΔE 29.6 ± 0.6 kcal/mol   activation energy 92.2 ± 2.1 kcal/mol

---

Reactions of CNCN(O)C(C)C
- CN/C=N/C(C)C.O: ΔE -35.9 ± 0.6 kcal/mol   activation energy 60.0 ± 0.6 kcal/mol  (loss of water)
- CN/C=N\C(C)C.O: ΔE -28.1 ± 0.6 kcal/mol   activation energy 60.6 ± 0.6 kcal/mol  (loss of water)
- CNCN=C(C)C.O: ΔE -24.4 ± 0.6 kcal/mol   activation energy 61.7 ± 0.6 kcal/mol  (loss of water)
- CC(C)N=O.CNC: ΔE 23.9 ± 0.6 kcal/mol   activation energy 101.4 ± 0.6 kcal/mol  (loss of dimethylamine)

---

Reactions of C=NC(=N)OC.O=C=C1CCO1
- C=N/C(=[NH+]\C([O-])=C1\CCO1)OC: ΔE -1.4 ± 0.8 kcal/mol   activation energy 1.8 ± 0.8 kcal/mol  (addition)
- CO/C(N)=N/CC1COC1=C=O: ΔE -30.1 ± 0.8 kcal/mol   activation energy 41.7 ± 0.9 kcal/mol  (addition)